Calculated barriers (gas phase, electronic energies; closed-shell steps only; from a machine-learned potential, ±0.7 kcal/mol)

COC(N)(NO)C(C)=O
→ CC(=O)C(=N)NO.CO: barrier 44.7 kcal/mol  (loss of methanol)
→ CC(=O)/C(N)=N\O.CO: barrier 46.0 kcal/mol  (loss of methanol)
→ CO[C@]1(N)NO[C@@]1(C)O: barrier 49.3 kcal/mol
→ COC([NH3+])([N-]O)C(C)=O: barrier 50.2 kcal/mol  ([1,3] hydrogen shift)
→ C/C(O)=C(\N)NO.C=O: barrier 51.4 kcal/mol  (loss of formaldehyde)
→ C=C(O)C(N)(NO)OC: barrier 73.8 kcal/mol  ([1,3] hydrogen shift)
→ C.COC1(N)NOC1=O: barrier 81.3 kcal/mol  (loss of methane)


NCC=C=CC1CCC1
→ C#CCC1CCC1.C=N: barrier 52.2 kcal/mol
→ C#CCCN.C1=CCC1: barrier 61.4 kcal/mol
→ CCC/C=C/C#CCN: barrier 68.9 kcal/mol
→ C=C=CC1CCC1.C=N: barrier 101.2 kcal/mol


N=CC1CCC1=S
→ C#N.SC1=CCC1: barrier 39.9 kcal/mol  (loss of hydrogen cyanide)
→ N=CC1=C(S)CC1: barrier 50.6 kcal/mol


CC[C@H](Br)[C@H](S)C(C)(C)O
→ Br.CC/C=C(\S)C(C)(C)O: barrier 50.2 kcal/mol  (loss of hydrogen bromide)
→ CC/C(Br)=C/C(C)(C)O.S: barrier 69.1 kcal/mol  (loss of hydrogen sulfide)
→ C=C(C)[C@@H](S)[C@@H](Br)CC.O: barrier 70.8 kcal/mol  (loss of water)
→ CC(C)O.CCC(Br)C=S: barrier 73.2 kcal/mol
→ CCC(Br)C(S)=C(C)C.O: barrier 74.0 kcal/mol  (loss of water)
→ C.CC[C@H](Br)[C@H](S)C(C)=O: barrier 88.0 kcal/mol  (loss of methane)
→ CC(C)=O.CCC(Br)CS: barrier 94.3 kcal/mol  (loss of acetone)
→ CC[C@H](Br)[C@@](O)(S)C(C)C: barrier 98.2 kcal/mol